Substituent effects on [R]CC(=N)OC ([1,3] shift of a group), computed (gas phase, electronic energies; closed-shell steps only; lowest routes found; from a machine-learned potential, ±0.5 kcal/mol)

R = mercapto: COC(=N)CS → CNC(=O)CS

R,barrier relative to R = H / kcal/mol,reaction energy / kcal/mol
silyl,-0.5,-16.6
chloro,-0.6,-17.4
methyl,0.1,-15.9
isopropyl,-0.6,-16.5
vinyl,0.4,-16.5
cyclopropyl,-0.1,-16.0
H,0.0,-16.1
aminomethyl,-0.5,-18.4
methoxy,0.0,-17.6
trifluoromethyl,-1.0,-17.1
ethyl,-0.6,-16.5
cyano,-0.3,-19.6
bromo,-0.8,-17.5
isopropenyl,0.5,-16.7
fluoro,-0.9,-17.5
fluoromethyl,-0.9,-17.4
tert-butyl,-0.5,-16.4
dihydroxyboryl,3.8,-18.6
mercapto,-0.2,-17.1
(R = H: 57.8 kcal/mol)